Isomers by computed energy, kcal/mol (electronic energies, gas phase; best shapes found; machine-learned potential, ±0.6 kcal/mol)

CCN(CF)C(S)C=O  0.0
CCN(CF)/C(S)=C/O  1.2
CC[NH+](CF)C([S-])C=O  14.2

NC(=O)/C=C\CCO  0.0
CCO/C=C/C(N)=O  3.6
CCO/C=C\C(N)=O  5.0
N/C(O)=C/C1CCO1  29.2

C[C@@H]1C[C@@H](OCBr)[C]N1  0.0
CC(C)NC#COCBr  17.4
CC(C)=[NH+]/[C-]=C/OCBr  25.2
CC(C)/N=C\[C]OCBr  38.7

N=C(N)CCC(N)=S  0.0
N=C1CCC(N)(N)S1  7.4
N=C(N)CCC(=N)S  12.9
N#CCCC(N)(N)S  13.7